Isomers, calculated energies in kcal/mol (gas phase, no zero-point energy; best shapes found; from a machine-learned potential)

COCC1(C)CN(N)CC1=O  0
COCC(C)(C)C(=O)CN=N  10 ± 1
C=C(O)C(C)(CN=N)COC  18 ± 1
COCC1(C)[CH-][NH+](N)CC1=O  52 ± 1

---

CC(=S)[C@@]12CC(=N)C[C@@H]1N2  0
C=C1CCN=C=C(C)SN1  23 ± 1
C=C1C/C=N/C=C(/C)SN1  25 ± 1
C=C1C/C=N\C=C(/C)SN1  29 ± 1
C=C(N)CC1N=C1C(C)=S  30 ± 1
C=C1CC2NC2=C(C)SN1  35 ± 1
C=C([NH-])CC1[NH+]=C1C(C)=S  71 ± 2

---

C=C/C=C(/C(=C)C)C(=O)OC(F)(F)F  0
C=CC1CC(C)=C1C(=O)OC(F)(F)F  6 ± 1
C=C(C)C(=C=O)/C=C\COC(F)(F)F  15 ± 1
C=C(C)[C@@]12C=CC[C@]1(OC(F)(F)F)O2  18 ± 1

---

C[C@@]1(CF)S[C@@H]1N  0
CC(N)(C=S)CF  4 ± 1
CC(N)C(=S)CF  5 ± 1
C/C(=C\F)C(N)S  6 ± 1
C=C(CF)C(N)S  9 ± 1
CC([S-])(C=[NH2+])CF  17 ± 1

---

CCC(=N)C(=S)Cl  0
CCSC(Cl)=C=N  17 ± 1
CCSC1(Cl)C=N1  30 ± 1

---

C=C[C@H](O)[C@H]1CN1  0
OC/C=C\C1CN1  4 ± 1
OCC/C=C1/CN1  11 ± 1
C1C[C@@H]([C@H]2CN2)O1  11 ± 1
C1C[C@H]2NC[C@@H]2O1  21 ± 1

---

O=C1CC=CC1C1CC1  0
C=C/C=C(\C=O)C1CC1  17 ± 1
C/C=C\C(=C=O)C1CC1  19 ± 1
C1=C[C@@]2(C3CC3)O[C@H]2C1  23 ± 1
C1=C(C2CC2)[C@@H]2C[C@@H]2O1  28 ± 1
C=C=C/C(=C\O)C1CC1  37 ± 1
C/C=C\[C@@]1(C=O)[C@@H]2C[C@@H]21  41 ± 1

---

C=CN(S)C(=C)/C=N/C  0
C=CN(S)/C(C)=C\N=C  1 ± 1
C/N=C/[C-]1CCC=[N+]1S  11 ± 1

---

CC1(C)OC=NC1Br  0
CC(C)/C(Br)=N\C=O  7 ± 1
CC1(C)OCN=C1Br  7 ± 1
C=NC(C)(Br)C(C)=O  10 ± 1
C=C(C)/C(Br)=N\CO  25 ± 1
CC1(C)OC=[NH+][C-]1Br  50 ± 1

---

CCCN(O)C(=N)NC  0
CCCN(O)C1NN1C  44 ± 1
CCCN(O)/C=[NH+]/[N-]C  55 ± 1